Isomers, calculated energies in eV (gas phase, no zero-point energy; best shapes found; machine-learned potential, ±0.03 eV)

C[C@@H]1N[C@@]2(CO2)C(=S)O1 < C/C=[NH+]\C1=C([O-])SOC1 < CC1NC2=C(O1)SOC2
0.00, 0.58, 0.82

C=C(C)C(=N)CF < C=C1NCC1(C)F < CC1=C(CF)NC1
0.00, 0.39, 0.78

CC(=O)CC(NC(C)=O)C(=O)O < CC1=N[C@@H](C(=O)O)C[C@](C)(O)O1 < CC(=O)NC(/C=C(\C)O)C(=O)O < CC(=O)CC(NC(C)=O)=C(O)O
0.00, 0.43, 0.61, 0.74

C=C1S[C@H]1[C@@H](C)N < C=C1N[C@H](C)[C@@H]1S < C#C[C@@H](S)[C@@H](C)N < CC1NC[C-]2[SH+]C21
0.00, 0.08, 0.50, 1.84

O=C(O)OCNCc1ccco1 < O=C(O)[C@@H]1NCO[C@]12CC=CO2 < O=C(O)C(NCO)c1ccco1 < O=C(O)[C@@H]1NCO[C@H]2C=CO[C@@H]21
0.00, 0.30, 0.31, 0.99

CC(=O)ONC(C(N)=O)C(=O)O < CC(=O)ON/C(C(=O)O)=C(\N)O < CC(=O)NC(=O)C(NO)C(=O)O
0.00, 0.03, 0.35

CC1=NC(c2ccccc2)C(O)(O)C1 < C=C(C)NC(C(=O)O)c1ccccc1 < C=C1CC(O)(O)C(c2ccccc2)N1
0.00, 0.02, 0.28

N[C@@H]1[C@@H](O)CC[C@@]1(Cl)CCl < CC[C@@](Cl)(CCl)[C@H](N)C=O < N=C[C@@H](O)CC[C@@H](Cl)CCl < N=CC(Cl)(CCl)CCCO
0.00, 0.46, 0.57, 0.76

[C-]#[N+]CC(=C)OC < C=C=NC(=C)OC < C=C(OC)C1=NC1 < CO/C(C)=C1C=N\1 < CO/C(C)=C1C=N/1 < C=[O+][C-](C)C1=NC1
0.00, 0.23, 0.75, 1.42, 1.43, 2.33

O=C(O)C(S)NCCO < O=C(O)C([S-])[NH2+]CCO < OCCNC1SC1(O)O
0.00, 0.78, 0.97